Loss of ammonia: 10 computed examples (gas phase, electronic energies; products apart; closed-shell steps only; ±3 kJ/mol)

(reaction energy; kJ/mol)
NC(N)C1=CCC1 → N.N=CC1=CCC1: 42
CC[C@](N)(O)[C@H](Cl)OC → CCC(=O)C(Cl)OC.N: 46
CCC[C@H](S)[C@@H](C)CN → C=C(C)C(S)CCC.N: 54
CCCN(C)CC(N)F → CCCN(C)/C=C/F.N: 101
NC1CSC(=O)C1 → N.O=C1C=CCS1: 47
CCCC(C=O)N(C)N → CCC/C(C=O)=N\C.N: -61
CO/C(CN)=N\N → C=C(N=N)OC.N: 95
NC(=O)CC(=O)/C=C(\O)C(F)F → N.O=C=CC(=O)/C=C(\O)C(F)F: 133
C/C=N/C(C)(N)CO → C=C(CO)/N=C/C.N: 82
CCC(C)(O)CCCN → C=CCC(C)(O)CC.N: 58